Lowest calculated barriers found (gas phase, no zero-point energy; relative to the pair in contact; products in contact; closed-shell steps only; machine-learned potential)

# N#C/C=C\[N+](=O)[O-].[Br-]

| product | reaction energy (kJ/mol) | barrier (kJ/mol) |
|---|---|---|
| N#C/C=C\N=O.[O-]Br | 248 ± 2 | 260 ± 2 |

* * *

# CC(=O)C/C=C/C#N.O=[N+]=O

| product | reaction energy (kJ/mol) | barrier (kJ/mol) |
|---|---|---|
| CC(=O)C/C=C/C#[N+][O-].N#[O+] | 25 ± 3 | 136 ± 3 |

* * *

# N#C/C=C\C1CO1.[Br-]

| product | reaction energy (kJ/mol) | barrier (kJ/mol) |
|---|---|---|
| N#C/C=C\C([O-])CBr | 72 ± 2 | 90 ± 2 |
| C=C/C=C\C#N.[O-]Br | 223 ± 3 | 288 ± 2 |
| Br/C=C/C1CO1.[C-]#N | 187 ± 3 | 313 ± 2 |
| C=O.N#C[CH-]/C=C/Br | 116 ± 3 | 332 ± 2 |

* * *

# CC#[O+].N#C/C=C\F

| product | reaction energy (kJ/mol) | barrier (kJ/mol) |
|---|---|---|
| CC1=[O+]C(F)C=C=N1 | 165 ± 2 | 186 ± 2 |

* * *

# C[S-].N#C/C=C\C(F)(F)F

| product | reaction energy (kJ/mol) | barrier (kJ/mol) |
|---|---|---|
| [CH2-]SC(C#N)CC(F)(F)F | 22 ± 3 | 57 ± 3 |
| C#CC(F)(F)F.CS.[C-]#N | 138 ± 3 | 219 ± 3 |

* * *

# CC#[O+].N#C/C=C\C(F)(F)F

| product | reaction energy (kJ/mol) | barrier (kJ/mol) |
|---|---|---|
| C=C=O.[NH+]#C/C=C\C(F)(F)F | 81 ± 3 | 119 ± 3 |
| N#CC(CC#[O+])CC(F)(F)F | 2 ± 3 | 319 ± 3 |
| N#CCC(CC#[O+])C(F)(F)F | -18 ± 3 | 340 ± 3 |

* * *

# C=[O+]C.CC(=O)O/C=C/C#N

| product | reaction energy (kJ/mol) | barrier (kJ/mol) |
|---|---|---|
| C/[O+]=C(/C)O/C=C/C#N.C=O | 30 ± 3 | 232 ± 3 |

* * *

# N#C/C=C\F.[C-]#N

| product | reaction energy (kJ/mol) | barrier (kJ/mol) |
|---|---|---|
| C#N.N#C/[C-]=C\F | 47 ± 2 | 53 ± 2 |
| N#C[CH-]C(F)C#N | -49 ± 2 | 53 ± 2 |
| C#N.N#C/C=[C-]\F | 70 ± 2 | 72 ± 2 |
| N#C/N=[C-]\C=C/F | 160 ± 2 | 205 ± 2 |

* * *

# C/C=C\C#N.[Cl-]

| product | reaction energy (kJ/mol) | barrier (kJ/mol) |
|---|---|---|
| C/C=C/Cl.[C-]#N | 164 ± 2 | 307 ± 2 |
| C#CC.Cl.[C-]#N | 269 ± 2 | 314 ± 2 |
| C.N#C/C=[C-]/Cl | 221 ± 2 | 430 ± 2 |

* * *

# C=[N+]([O-])[O-].CC(=O)/C=C/[N+](=O)[O-]

| product | reaction energy (kJ/mol) | barrier (kJ/mol) |
|---|---|---|
| C=[N+]([O-])OC(C=[N+]([O-])[O-])C(C)=O | 5 ± 4 | 35 ± 4 |

* * *

# N#C/C=C\c1ccc(C#N)cc1.[CH2-]C#N

| product | reaction energy (kJ/mol) | barrier (kJ/mol) |
|---|---|---|
| CC#N.N#C/[C-]=C\c1ccc(C#N)cc1 | -9 ± 4 | 43 ± 4 |
| CC#N.N#C/C=C\c1[c-]cc(C#N)cc1 | 45 ± 5 | 68 ± 5 |

* * *

# C=[O+]C.N#C/C=C\c1ccc(Cl)cc1

| product | reaction energy (kJ/mol) | barrier (kJ/mol) |
|---|---|---|
| C=O.C[N+]#C/C=C\c1ccc(Cl)cc1 | -86 ± 4 | 38 ± 4 |